Substituent effects on [R][SiH2]Cl with hydroxyborane, computed (gas phase, no zero-point energy; relative to separate molecules; lowest routes found)

R = dimethylamino: BO.CN(C)[SiH2]Cl → CN(C)[SiH3].OBCl

barrier, kcal/mol
BO.CN(C)[SiH2]Cl → CN(C)[SiH3].OBCl: 24.3 ± 0.5
BO.[SiH3][SiH2]Cl → OBCl.[SiH3][SiH3]: 27.9 ± 0.4
BO.N#C[SiH2]Cl → N#C[SiH3].OBCl: 29.0 ± 0.4
BO.C[Si](C)(C)[SiH2]Cl → C[Si](C)(C)[SiH3].OBCl: 28.2 ± 0.6
BO.F[SiH2]Cl → F[SiH3].OBCl: 27.8 ± 0.4
BO.Cl[SiH2]C1CC1 → OBCl.[SiH3]C1CC1: 27.4 ± 0.5
BO.[SiH3]Cl → OBCl.[SiH4]: 28.6 ± 0.3
BO.Cl[SiH2]C1CO1 → OBCl.[SiH3]C1CO1: 27.4 ± 0.5
BO.C#C[SiH2]Cl → C#C[SiH3].OBCl: 28.5 ± 0.4
BO.CC(=O)O[SiH2]Cl → CC(=O)O[SiH3].OBCl: 26.2 ± 0.6
BO.C=C(C)[SiH2]Cl → C=C(C)[SiH3].OBCl: 28.5 ± 0.5